Substituent effects on [R]C1CCC(=O)N1, calculated (electronic energies, gas phase; closed-shell steps only; lowest routes found; machine-learned potential, ±3 kJ/mol)

R = 2-thienyl: O=C1CCC(c2cccs2)N1 → CCC(=O)/N=C/c1cccs1

barrier relative to R = H, reaction energy (kJ/mol)
trifluoromethyl: 25, 131
silyl: -11, 100
2-hydroxyethyl: -3, 99
formyl: 10, 98
cyclobutyl: -10, 94
2-thienyl: -9, 72
benzyl: -6, 97
4-methoxyphenyl: -11, 74
ethyl: -11, 90
acetyl: 3, 98
isopropyl: -12, 92
H: 0, 105
4-chlorophenyl: -8, 79
oxiranyl: 5, 96
dimethylphosphino: -9, 91
difluoromethyl: 11, 119
propynyl: 2, 93
methylthio: 5, 70
carboxy: 14, 113
(R = H: 476 kJ/mol)